Calculated reaction energies (gas phase, electronic energies; products apart; ±0.03 eV)

C#CC1CN1CC
  C=C=CC/N=C/C   ΔE = -0.80 eV
  C#CCC/N=C/C   ΔE = -0.82 eV
  C#CC1CN1.C=C   ΔE = 0.98 eV

* * *

C=C1CCOC12NC2=O
  C=C1CCOC1=N.[C-]#[O+]   ΔE = -1.20 eV
  C=C1CCOC(=O)C1=N   ΔE = -1.57 eV
  CC1=C(N=C=O)OCC1   ΔE = -1.74 eV
  C=C(CCO)C1=NC1=O   ΔE = 0.31 eV
  C=C1CCO/C1=N/C=O   ΔE = -1.23 eV

* * *

CC1(S)[SiH2]SSCC1(F)F
  C/C(S)=C(/F)CSS[SiH2]F   ΔE = -0.74 eV
  C[C@@]1(S)[Si@@H](S)SCC1(F)F   ΔE = -0.88 eV
  CC(=S)C(F)(F)CSS[SiH3]   ΔE = 1.27 eV
  CC(S)([SiH2]S)C(F)(F)C=S   ΔE = 1.18 eV
  C=C1[SiH2]SSCC1(F)F.S   ΔE = 1.08 eV
  CC(=S)[SiH2]SSCC(F)F   ΔE = 0.88 eV

* * *

C[C@@](C#CBr)(CO)[C@H](O)Cl
  CC(C#CBr)(C=O)CO.Cl   ΔE = 0.49 eV
  CC(=C=CBr)CO.O=CCl   ΔE = 0.30 eV
  C=O.CC(=C=CBr)C(O)Cl   ΔE = 0.64 eV
  C=C(C)C#CBr.O.O=CCl   ΔE = 0.98 eV
  C[C@]1([C@H](O)Cl)CO/C1=C/Br   ΔE = -0.55 eV
  C[C@]1(CO)/C(=C\Br)O[C@@H]1Cl   ΔE = -0.55 eV
  C=O.C[C@H](C#CBr)[C@H](O)Cl   ΔE = 0.95 eV